Loss of nitrogen: 4 computed examples (gas phase, no zero-point energy; products apart; ±0.6 kcal/mol)

barrier, reaction energy in kcal/mol
CN/C(OC)=C(/Cl)C(=O)N=N | CN/C(OC)=C(/Cl)[C]O.N#N | 24.6 | -7.8
N=NC1=COCN1 | N#N.[C-]1=COC[NH2+]1 | 42.4 | 5.1
C=C(CNC)C(=O)N=N | C=C([C]O)CNC.N#N | 26.1 | -0.9
N=NCOC(N)=C=O | N#N.[NH2+]=C=C([O-])CO | 42.0 | -50.2